Computed reactions and their energies (electronic energies, gas phase; reactants and products apart; closed-shell steps only)

{
 "reactant": "C=C[SiH](N)CC",
 "reactions_kj_mol": [
  {
   "product": "C/C=[SiH]/N.C=C",
   "reaction_energy": 224,
   "error": 2,
   "type": "loss of ethylene"
  },
  {
   "product": "CC[Si]1(N)CC1",
   "reaction_energy": 40,
   "error": 2
  },
  {
   "product": "C=C[SiH]=N.CC",
   "reaction_energy": 201,
   "error": 2,
   "type": "loss of ethane"
  },
  {
   "product": "CC[Si@@H]1N[C@@H]1C",
   "reaction_energy": 115,
   "error": 2
  },
  {
   "product": "CC[Si@@H]1N[C@H]1C",
   "reaction_energy": 117,
   "error": 2
  }
 ]
}

{
 "reactant": "C#Cc1ccnn1Cl.NOC1=CNC1",
 "reactions_kj_mol": [
  {
   "product": "NO[C@@]12CN[C@@H]1C=C=C1[C@H]2C=NN1Cl",
   "reaction_energy": -32,
   "error": 4,
   "type": "[4+2] cycloaddition"
  }
 ]
}

{
 "reactant": "C/N=C(/C=S)C(S)Br",
 "reactions_kj_mol": [
  {
   "product": "Br.CN=C(C=S)C=S",
   "reaction_energy": 75,
   "error": 2,
   "type": "loss of hydrogen bromide"
  },
  {
   "product": "C/N=C1/[C@@H](S)S[C@@H]1Br",
   "reaction_energy": -20,
   "error": 2
  },
  {
   "product": "Br.C=N/C(C=S)=C\\S",
   "reaction_energy": 43,
   "error": 2,
   "type": "loss of hydrogen bromide"
  },
  {
   "product": "CNC(=C=S)C(S)Br",
   "reaction_energy": 27,
   "error": 2,
   "type": "[1,3] hydrogen shift"
  },
  {
   "product": "C=N/C(=C\\S)C(S)Br",
   "reaction_energy": -3,
   "error": 2,
   "type": "[1,5] hydrogen shift"
  }
 ]
}

{
 "reactant": "CCC1=C(F)OC(Cl)C1",
 "reactions_kj_mol": [
  {
   "product": "CCc1ccoc1F.Cl",
   "reaction_energy": 23,
   "error": 3,
   "type": "loss of hydrogen chloride"
  },
  {
   "product": "CC[C@@]1(C(=O)F)C[C@H]1Cl",
   "reaction_energy": -35,
   "error": 3,
   "type": "[1,3] shift of a group"
  },
  {
   "product": "CC[C@@]1(C(=O)F)C[C@@H]1Cl",
   "reaction_energy": -26,
   "error": 3,
   "type": "[1,3] shift of a group"
  }
 ]
}

{
 "reactant": "CC[C@@H](OC)[Si@@](C)(S)CC",
 "reactions_kj_mol": [
  {
   "product": "CC[C@H](S)[Si@@](C)(CC)OC",
   "reaction_energy": -72,
   "error": 3
  },
  {
   "product": "C.CCC(OC)[Si](=S)CC",
   "reaction_energy": 99,
   "error": 3,
   "type": "loss of methane"
  },
  {
   "product": "CC.CCC(OC)[Si](C)=S",
   "reaction_energy": 92,
   "error": 3,
   "type": "loss of ethane"
  },
  {
   "product": "CCC[O+](C)[Si](C)([S-])CC",
   "reaction_energy": -3,
   "error": 3
  },
  {
   "product": "C/C=C/[Si](C)(S)CC.CO",
   "reaction_energy": 43,
   "error": 3,
   "type": "loss of methanol"
  },
  {
   "product": "C/C=C\\[Si](C)(S)CC.CO",
   "reaction_energy": 51,
   "error": 3,
   "type": "loss of methanol"
  },
  {
   "product": "C=[Si](S)CC.CCCOC",
   "reaction_energy": 209,
   "error": 3
  },
  {
   "product": "C/C=[Si](\\C)S.CCCOC",
   "reaction_energy": 206,
   "error": 3
  }
 ]
}

{
 "reactant": "C1=C2CCON12.N=C=C=CCl",
 "reactions_kj_mol": [
  {
   "product": "N=C(C#CCl)[C@@H]1[C@H]2CCON21",
   "reaction_energy": -277,
   "error": 3,
   "type": "addition"
  }
 ]
}

{
 "reactant": "N=C1COCO1",
 "reactions_kj_mol": [
  {
   "product": "O=C1COCN1",
   "reaction_energy": -55,
   "error": 2,
   "type": "[1,3] shift of a group"
  },
  {
   "product": "C=O.O=C1CN1",
   "reaction_energy": 185,
   "error": 2,
   "type": "loss of formaldehyde"
  },
  {
   "product": "N#CCOCO",
   "reaction_energy": 14,
   "error": 2
  },
  {
   "product": "N=CCOC=O",
   "reaction_energy": -12,
   "error": 2
  },
  {
   "product": "C1O[C@H]2N[C@H]2O1",
   "reaction_energy": 116,
   "error": 2
  },
  {
   "product": "COCOC#N",
   "reaction_energy": 79,
   "error": 2
  }
 ]
}

{
 "reactant": "C/N=N/C1=N[C@@H](O)C[C@@H]1O",
 "reactions_kj_mol": [
  {
   "product": "CNN=C=NC(O)CC=O",
   "reaction_energy": 63,
   "error": 3
  },
  {
   "product": "C/N=N/C(=N)C(O)CC=O",
   "reaction_energy": 25,
   "error": 3
  },
  {
   "product": "C=N/N=C1\\N[C@@H](O)C[C@@H]1O",
   "reaction_energy": -56,
   "error": 3,
   "type": "[1,5] hydrogen shift"
  },
  {
   "product": "C=NNC1=N[C@@H](O)C[C@@H]1O",
   "reaction_energy": -39,
   "error": 3,
   "type": "[1,3] hydrogen shift"
  },
  {
   "product": "C/N=N/C1=CCC(O)=N1.O",
   "reaction_energy": 14,
   "error": 3,
   "type": "loss of water"
  },
  {
   "product": "C/N=N/C1=NC(O)C=C1.O",
   "reaction_energy": 56,
   "error": 3,
   "type": "loss of water"
  },
  {
   "product": "C/N=N/C(=N/C=O)C(C)O",
   "reaction_energy": 23,
   "error": 3
  }
 ]
}

{
 "reactant": "CSC(O)C(=O)O",
 "reactions_kj_mol": [
  {
   "product": "CS.O=CC(=O)O",
   "reaction_energy": 80,
   "error": 2,
   "type": "loss of methanethiol"
  },
  {
   "product": "C=S.OC=C(O)O",
   "reaction_energy": 222,
   "error": 2
  },
  {
   "product": "CSC=O.O.[C-]#[O+]",
   "reaction_energy": 77,
   "error": 2
  },
  {
   "product": "CSC(O)=C(O)O",
   "reaction_energy": 84,
   "error": 2,
   "type": "[1,3] hydrogen shift"
  }
 ]
}

{
 "reactant": "C/C=C(\\C)C1(NC)CC1",
 "reactions_kj_mol": [
  {
   "product": "C/C=C(C)/C(CC)=N\\C",
   "reaction_energy": -54,
   "error": 3
  },
  {
   "product": "C/C=C(\\C)C1([NH2+]C)[CH-]C1",
   "reaction_energy": 281,
   "error": 3,
   "type": "[1,3] hydrogen shift"
  },
  {
   "product": "CCC1(C)N(C)C12CC2",
   "reaction_energy": 72,
   "error": 3
  },
  {
   "product": "C=C/C(C)=C(/CC)NC",
   "reaction_energy": -40,
   "error": 3
  },
  {
   "product": "C=CC(C)=C1CC1.CN",
   "reaction_energy": 114,
   "error": 3,
   "type": "loss of methylamine"
  }
 ]
}

{
 "reactant": "C=C(O)P(C)CC",
 "reactions_kj_mol": [
  {
   "product": "C=C([O-])[PH+](C)CC",
   "reaction_energy": 71,
   "error": 2,
   "type": "[1,3] hydrogen shift"
  },
  {
   "product": "C/P=C(\\C)O.C=C",
   "reaction_energy": 112,
   "error": 2,
   "type": "loss of ethylene"
  },
  {
   "product": "C/P=C(/C)O.C=C",
   "reaction_energy": 103,
   "error": 2,
   "type": "loss of ethylene"
  },
  {
   "product": "CCP(C)C(C)=O",
   "reaction_energy": -49,
   "error": 2,
   "type": "[1,3] hydrogen shift"
  },
  {
   "product": "C=C=P(C)(O)CC",
   "reaction_energy": 66,
   "error": 2,
   "type": "[1,2] shift of a group"
  },
  {
   "product": "C#CP(C)CC.O",
   "reaction_energy": 100,
   "error": 2,
   "type": "loss of water"
  }
 ]
}

{
 "reactant": "C[C@@]1(F)O[C@@]2(Br)C(=O)N21",
 "reactions_kj_mol": [
  {
   "product": "C/C(F)=N/C(=O)C(=O)Br",
   "reaction_energy": -229,
   "error": 3
  },
  {
   "product": "CC(=O)F.O=C1N=C1Br",
   "reaction_energy": -56,
   "error": 3,
   "type": "retro-[2+2] cycloaddition"
  }
 ]
}